Calculated reactions (gas phase, no zero-point energy; relative to separate molecules; machine-learned potential)

reactant: C[C:2](=O)[O:1]CCBr.F[B:3](F)[F:4]
product: C[C:2](=O)[F:4].F[B:3](F)[O:1]CCBr
bonds: broken O1-C2, B3-F4; formed O1-B3, C2-F4
barrier: 105 ± 3 kJ/mol

reactant: CC(=O)OC[CH2:1]Br.F[B:2](F)[F:3]
product: CC(=O)OC[CH:1](Br)[B:2](F)F.[FH:3]
bonds: broken C1-H4, B2-F3; formed C1-B2, H4-F3
barrier: 282 ± 3 kJ/mol

---

reactant: C[N:1]1CC[B:2]1O.NC1=[CH:3][S:4]C1
product: C[N+:1]12CC[B-:2]1(O)[S:4]CC(N)=[CH:3]2
bonds: broken C3-S4; formed N1-C3, B2-S4
barrier: 205 ± 3 kJ/mol

reactant: CN1CCB1[OH:1].N[C:2]1=[CH:3]SC1
product: CN1CCB1[O:1][C@@H:3]1SC[C@H:2]1N
bonds: broken O1-H4; formed O1-C3, H4-C2
barrier: 226 ± 3 kJ/mol

---

reactant: C[C:1](C)=NC#[N:2].NCC[C:4](F)=[CH2:3]
product: C[C:1]1(C)N=C=[N:2][C:4](F)(CCN)[CH2:3]1
bonds: formed C1-C3, N2-C4
barrier: 138 ± 4 kJ/mol

reactant: CC(C)=N[C:1]#[N:2].NC[CH2:4]C(F)=[CH2:3]
product: CC(C)=N[C:1](=[NH:2])[CH2:3]/C(F)=[CH:4]\CN
bonds: broken C4-H5; formed C1-C3, N2-H5
barrier: 146 ± 4 kJ/mol

reactant: C[C:1](C)=[N:2]C#N.NC[CH2:4]C(F)=[CH2:3]
product: C[CH:1](C)[N:2](C#N)[CH2:3]/C(F)=[CH:4]/CN
bonds: broken C4-H5; formed C1-H5, N2-C3
barrier: 186 ± 4 kJ/mol

reactant: C=C(F)C[CH2:3]N.C[C:1](C)=NC#[N:2]
product: C=C(F)C[CH:3](N)[C:1](C)(C)N=C=[NH:2]
bonds: broken C3-H4; formed C1-C3, N2-H4
barrier: 319 ± 4 kJ/mol

---

reactant: CC(Br)[c:1]1occ[cH:2]1.C[BH2:3]
product: C[C@H](Br)[C@H:1]1OC=C[C@@H:2]1[BH:3]C
bonds: broken B3-H4; formed C1-H4, C2-B3
barrier: 25 ± 3 kJ/mol

reactant: CC(Br)[c:1]1cc[cH:2]o1.C[BH2:3]
product: C[C@H](Br)[C@@H:1]1C=C[C@@H:2]([BH:3]C)O1
bonds: broken B3-H4; formed C1-H4, C2-B3
barrier: 103 ± 3 kJ/mol

reactant: B[CH3:3].CC(Br)[c:1]1cc[cH:2]o1
product: B[CH2:3][C@@H:2]1C=C[C@@H:1]([C@H](C)Br)O1
bonds: broken C3-H4; formed C1-H4, C2-C3
barrier: 199 ± 3 kJ/mol

---

reactant: N[CH:3](C(C=O)=[O:4])[S:2][CH3:1]
product: N/[CH:3]=C(/C=O)[OH:4].[CH2:1]=[S:2]
bonds: broken C1-H5, S2-C3; formed O4-H5
barrier: 152 ± 2 kJ/mol

reactant: CSC(C(=O)[CH:2]=[O:3])[NH2:1]
product: CS[C@H]1C(=O)[C@@H:2]([OH:3])[NH:1]1
bonds: broken N1-H4; formed N1-C2, O3-H4
barrier: 235 ± 2 kJ/mol

reactant: CSC(N)[C:1](=[O:2])[CH:3]=O
product: CSC(N)[C:1][OH:2].[O+]#[C-:3]
bonds: broken C1-C3, C3-H4; formed O2-H4
barrier: 283 ± 2 kJ/mol

---

reactant: N=C1[N:1]2C(=C=O)[P:2]12
product: N=C1[N:1]=C(C#[O+])[P-:2]1
bonds: broken N1-P2
barrier: 62 ± 9 kJ/mol

reactant: N=[C:1]1P2C(=C=O)[N:2]21
product: N=[C:1]=P1=[N:2]C1=C=O
bonds: broken C1-N2
barrier: 72 ± 2 kJ/mol

reactant: N=[C:1]1[N:2]2[C:3](=C=O)[P:4]12
product: N=[C:1]=[N:2][P:4]=[C:3]=C=O
bonds: broken C1-P4, N2-C3
barrier: 112 ± 9 kJ/mol

reactant: N=[C:1]1[N:2]2[C:3](=[C:4]=O)[P:5]12
product: N=[C:1]=[P:5][C:4](=O)[C:3]#[N:2]
bonds: broken C1-N2, N2-P5, C3-P5; formed C4-P5
barrier: 148 ± 9 kJ/mol

reactant: O=[C:4]=[C:3]1N2P1[C:2]2=[NH:1]
product: O=[C:4]1[NH:1][C@:2]23N4P2[C@@:3]431
bonds: formed N1-C4, C2-C3
barrier: 172 ± 2 kJ/mol